Computed reactions, easiest found (electronic energies, gas phase; relative to the pair in contact; products in contact; ±0.6 kcal/mol)

# C#CCC=C=O.[CH2-]C#N
* C#C/C=C\[C-]=O.CC#N, barrier 11 kcal/mol   ΔE = -3 kcal/mol
* N#CC/C=[C-]\CC=C=O, barrier 18 kcal/mol   ΔE = -13 kcal/mol

# CN(C)/C=C/CCl.[OH-]
* C=C[C]N(C)C.O.[Cl-], barrier 7 kcal/mol   ΔE = -6 kcal/mol
* C=C=CN(C)C.O.[Cl-], barrier 10 kcal/mol   ΔE = -20 kcal/mol
* O.[CH2-]N(C)/C=C/CCl, barrier 11 kcal/mol   ΔE = 10 kcal/mol
* CN(C)/C=C/[CH-]Cl.O, barrier 11 kcal/mol   ΔE = 6 kcal/mol
* CN(C)/C=[C-]/CCl.O, barrier 12 kcal/mol   ΔE = 9 kcal/mol

# C=[O+]C.COCC=C=O
* C=O.COCC=C=[O+]C, barrier 48 kcal/mol   ΔE = 9 kcal/mol

# CN(C)/C=C/c1ccncc1.C[O-]
* CN(C)/[C-]=C/c1ccncc1.CO, barrier 7 kcal/mol   ΔE = 7 kcal/mol